Reactions found by calculation (gas phase, electronic energies; products apart; ±1.5 kJ/mol)

CC(=O)C(C)[C:1](C)([OH:2])[OH:3]>>CC(=O)C(C)[C:1](C)=[O:3].[OH2:2]
broken C1–O2, O3–H4; formed O2–H4
barrier 182 kJ/mol, energy change 47 kJ/mol

CC(=O)[CH:1](C)[C:2](C)(O)[OH:3]>>CC(=O)/[C:1](C)=[C:2](/C)O.[OH2:3]
broken C1–H4, C2–O3; formed O3–H4
barrier 296 kJ/mol, energy change 40 kJ/mol

CC(C([CH3:1])=[O:2])C(C)(O)O>>CC(C(=[CH2:1])[OH:2])C(C)(O)O
broken C1–H3; formed O2–H3
barrier 299 kJ/mol, energy change 53 kJ/mol

CC(=O)C(C)[C:1](O)([CH3:2])[OH:3]>>CC(=O)C(C)[C:1](O)=[CH2:2].[OH2:3]
broken C1–O3, C2–H4; formed O3–H4
barrier 308 kJ/mol, energy change 89 kJ/mol

CC(=O)C(C)[C:1](O)([CH3:2])[OH:3]>>CC(=O)C(C)[C:1](O)=[O:3].[CH4:2]
broken C1–C2, O3–H4; formed C2–H4
barrier 361 kJ/mol, energy change 7 kJ/mol